Isomers by computed energy, kcal/mol (gas phase, no zero-point energy; best shapes found; from a machine-learned potential)

CC(C)C(C)(C)C(=O)Br < CC(C)C(=O)C(C)(C)Br < C[C@H]1CO[C@H](Br)C1(C)C < CC(CBr)C(C)(C)C=O
0.0, 3.0 ± 0.6, 7.8 ± 0.6, 12.7 ± 0.6

---

Cn1oc(OC(F)(F)F)cc1=O < COc1cc(OC(F)(F)F)on1 < CO/C(C=C=O)=N/OC(F)(F)F < COC1=C=C(OC(F)(F)F)ON1
0.0, 6.1 ± 0.8, 17.1 ± 0.8, 59.1 ± 0.9

---

N[C@H]1CC[C@@H](O)N1 < NC(N)CCC=O < N=CCCC(N)O < N/C=C/CC(N)O
0.0, 7.7 ± 0.5, 10.9 ± 0.5, 12.1 ± 0.5

---

CN[C@H]1CC(=O)C[C@@H]1O < O[C@H]1C[C@]2(O)CN[C@H]1C2 < C/N=C/C(O)CC(C)=O < CNC(C=O)CC(C)=O < CNCCC(=O)CC=O < C/N=C\C(O)CC(C)=O < C=C(O)CC(C=O)NC < C=C(O)C(CC=O)NC
0.0, 3.0 ± 0.6, 6.4 ± 0.6, 7.0 ± 0.6, 10.1 ± 0.6, 13.0 ± 0.6, 17.1 ± 0.6, 19.3 ± 0.6

---

CC(C#N)/C=C\C=O < C=C(C#N)/C=C\CO < C=C(C#N)/C=C/OC < C/C(C#N)=C\C1CO1 < CC(=C=CCO)C#N
0.0, 11.0 ± 0.6, 12.9 ± 0.6, 19.8 ± 0.6, 21.6 ± 0.6

---

CC(=O)C(=C=S)CCl < OC1=C(CCl)C(=S)C1 < C=C(O)C(=C=S)CCl < C/C(O)=C1/C(=S)C1Cl < O[C@]12C[C@@]1(CCl)C2=S < C=C1OC(S)=C1CCl
0.0, 7.1 ± 0.6, 14.6 ± 0.6, 30.5 ± 0.6, 30.9 ± 0.6, 31.2 ± 0.6

---

CC(C)(Cl)B(N)Cl < CB(N)C(C)(Cl)Cl < C[B-]1(Cl)[NH2+]C1(C)Cl
0.0, 26.9 ± 0.5, 34.8 ± 0.5

---

NC(=O)COc1ccccc1 < N=C(O)COc1ccccc1 < O=C1CO[C@H]2C=CC=C[C@@H]2N1
0.0, 12.2 ± 0.8, 26.0 ± 0.8

---

C=C(F)CCCC#N < C=C(F)/C=N/C=C/C < C=C/C=N/CC(=C)F < C=N/C=C/CC(=C)F < C=C=CN1CC1(C)F
0.0, 21.8 ± 0.6, 25.6 ± 0.6, 27.4 ± 0.6, 52.1 ± 0.6

---

NCN=C=CC(=O)[N+](=O)[O-] < NCc1cc(ON=O)on1 < NCc1cc([N+](=O)[O-])on1 < [NH2+]=Cc1cc(N([O-])O)on1
0.0, 4.0 ± 0.7, 10.5 ± 0.7, 48.6 ± 2.1